Easiest reactions found, calculated (gas phase, electronic energies; products apart; from a machine-learned potential)

reactant: C=COCl
product: O=CCCl
barrier: 110 ± 9 kJ/mol
reaction energy: -205 ± 1 kJ/mol

reactant: OC(O)(O)CS
product: O.O=C(O)CS
barrier: 168 ± 2 kJ/mol
reaction energy: 6 ± 2 kJ/mol

reactant: OC(O)(O)CS
product: O.OC1(O)CS1
barrier: 198 ± 2 kJ/mol
reaction energy: 111 ± 2 kJ/mol

reactant: OC(O)(O)CS
product: O.OC(O)=CS
barrier: 271 ± 2 kJ/mol
reaction energy: 84 ± 2 kJ/mol

reactant: OC(O)(O)CS
product: CS.O=C(O)O
barrier: 277 ± 2 kJ/mol
reaction energy: -11 ± 2 kJ/mol

reactant: OC(O)(O)CS
product: O=C(O)CO.S
barrier: 320 ± 2 kJ/mol
reaction energy: 33 ± 2 kJ/mol

reactant: OC(O)(O)CS
product: OC1(O)CO1.S
barrier: 360 ± 2 kJ/mol
reaction energy: 173 ± 2 kJ/mol